[R]C1C=COC1 ([1,2] hydrogen shift): computed barriers against R (electronic energies, gas phase; closed-shell steps only; lowest routes found; from a machine-learned potential, ±0.018 eV)

R = chloromethyl: ClCC1C=COC1 → ClCC1C[C]OC1

barrier relative to R = H, reaction energy (eV)
H: 0.00, 1.66
4-methylphenyl: 0.01, 1.70
propynyl: 0.02, 1.66
ethynyl: 0.03, 1.67
trifluoromethyl: 0.08, 1.74
chloromethyl: 0.10, 1.75
fluoro: 0.23, 1.78
(R = H: 2.84 eV)